Isomers by computed energy, kcal/mol (gas phase, electronic energies; best shapes found; machine-learned potential, ±0.4 kcal/mol)

| isomer | energy |
|---|---|
| COOC(=O)CCC(C)=O | 0.0 |
| COOC1(O)CCC(=O)C1 | 5.6 |
| COOC(=O)C/C=C(/C)O | 9.1 |
| C=C(O)CCC(=O)OOC | 13.3 |
| COOC1(O)CC=C(C)O1 | 14.9 |
| C=C1CCC(O)(OOC)O1 | 17.1 |
| COO/C(O)=C/CC(C)=O | 21.6 |

---

| isomer | energy |
|---|---|
| C/C([O-])=C\C(=O)CCO | 0.0 |
| C=C([O-])CC(=O)CCO | 14.6 |
| C/C([O-])=C\C(O)=C\CO | 28.9 |
| CC(=O)CC(=O)C[CH-]O | 63.0 |